Computed reactions, easiest found (gas phase, no zero-point energy; machine-learned potential)

Reactant: CC1(C(=O)O)NCC[SiH2]1
Product: CC(=C=O)NCC[SiH2]O
Reaction energy: 12 ± 1 kcal/mol
Barrier: 47 ± 1 kcal/mol

Reactant: CC1(C(=O)O)NCC[SiH2]1
Product: C/C(=[NH+]/CC[SiH3])C(=O)[O-]
Reaction energy: 29 ± 1 kcal/mol
Barrier: 60 ± 1 kcal/mol

Reactant: CC1(C(=O)O)NCC[SiH2]1
Product: C=C([SiH2]CCN)C(=O)O
Reaction energy: 10 ± 1 kcal/mol
Barrier: 65 ± 1 kcal/mol

Reactant: CC1(C(=O)O)NCC[SiH2]1
Product: C=C[SiH2]C(C)(N)C(=O)O
Reaction energy: 11 ± 1 kcal/mol
Barrier: 66 ± 1 kcal/mol

Reactant: CC1(C(=O)O)NCC[SiH2]1
Product: CC([SiH2]CC=N)=C(O)O
Reaction energy: 17 ± 1 kcal/mol
Barrier: 70 ± 1 kcal/mol

Reactant: CC1(C(=O)O)NCC[SiH2]1
Product: C=NC(C)([SiH2]C)C(=O)O
Reaction energy: 12 ± 1 kcal/mol
Barrier: 77 ± 2 kcal/mol